[R]C=C=O with methoxymethyl cation (substitution at carbon): calculated barriers for 9 substituents R (gas phase, no zero-point energy; relative to the pair in contact; products in contact; closed-shell steps only; lowest routes found; machine-learned potential)

R = cyano: C=[O+]C.N#CC=C=O → C=O.C[O+]=C=CC#N

| R | barrier (eV) | reaction energy (eV) |
|---|---|---|
| dimethylphosphino | 0.68 ± 0.03 | 0.21 ± 0.03 |
| acetyl | 1.42 ± 0.02 | 1.00 ± 0.02 |
| methoxymethyl | 2.07 ± 0.02 | 0.38 ± 0.02 |
| mercapto | 2.19 ± 0.02 | 0.64 ± 0.02 |
| H | 2.21 ± 0.01 | 0.84 ± 0.01 |
| allyl | 2.24 ± 0.02 | 0.55 ± 0.02 |
| chloromethyl | 2.29 ± 0.03 | 0.60 ± 0.02 |
| dihydroxyboryl | 2.45 ± 0.03 | 1.08 ± 0.03 |
| cyano | 2.89 ± 0.03 | 1.52 ± 0.03 |